Calculated reactions, lowest barriers found (gas phase, no zero-point energy; products apart; from a machine-learned potential, ±0.3 kcal/mol)

reaction, barrier, reaction energy (kcal/mol)
OC=C=C=C(O)O >> O=C(O)C#CCO  31.4  -28.7
OC=C=C=C(O)O >> O=C(O)C=C=CO  34.3  -35.2
OC=C=C=C(O)O >> O.O=C=C=C=CO  48.0  +10.7
OC=C=C=C(O)O >> O=C/C=C/C(=O)O  49.3  -59.2
OC=C=C=C(O)O >> C#CC(O)=C(O)O  69.9  -13.2